Addition, calculated barrier and reaction energy (gas phase, no zero-point energy; relative to separate molecules; closed-shell steps only; from a machine-learned potential, ±0.8 kcal/mol)

(barrier, reaction energy; kcal/mol)
- C=CSN=O.OC=C=C(O)Br → CC(SN=O)/C(=C/O)C(=O)Br: 18.5, -68.0
- BO/C=N/C.CCC(C)=N → BOC(NC)NC(=C)CC: 30.1, -14.8
- C#CSNC.CN1CNCS1 → [CH-]=C(SNC)[NH+]1CSN(C)C1: 35.2, 30.1
- C=C(N)C1=NC1.CC(=N)[SiH3] → C=C(N)C1=CN1C(C)(N)[SiH3]: 39.1, 16.1
- CC(=N)CC=O.ClC1N=CCO1 → C[C@](N)(CC=O)[C@@H]1COC(Cl)=N1: 39.9, -24.6
- O=C(Br)C1=COO1.[O-]C1=NN=C[NH+]=N1 → [O-]C1=NN(C(O)(Br)C2=COO2)C=[N+]=N1: 41.1, -4.0
- N=C1CC(O)O1.NN=C=CCO → N[C@]1(NN=C=CCO)C[C@H](O)O1: 41.5, -17.1
- C1=C[C@@H]2CO[C@H]12.NC(=O)O → N=C(O)O[C@H]1C[C@H]2OC[C@H]21: 41.7, -1.6
- C=CC1=CNC1.COC(F)=C=O → C/C=C1/CNC1COC(F)=C=O: 55.5, -25.4
- C=C1CC(F)O1.CC#CC(C)O → CC#C[C@H](C)OC[C@@H]1C[C@H](F)O1: 63.3, -14.2